Isomers by computed energy, kcal/mol (gas phase, electronic energies; best shapes found; machine-learned potential, ±0.6 kcal/mol)

| isomer | energy |
|---|---|
| C=CC(F)OCCS | 0.0 |
| OCCSC1(F)CC1 | 6.0 |
| FC1(OCCS)CC1 | 8.6 |